Lowest calculated barriers found (electronic energies, gas phase; products apart; closed-shell steps only; machine-learned potential)

From CP(C)/C=C(\N)N=N
- CP(C)/C=[C-]\[NH3+].N#N: Ea = 150 ± 3 kJ/mol, ΔE = 27 ± 2 kJ/mol

* * *

From CPCC(C)=O
- C=C(C)O.C=P: Ea = 197 ± 2 kJ/mol, ΔE = 170 ± 2 kJ/mol
- C=C(C)OPC: Ea = 221 ± 2 kJ/mol, ΔE = 29 ± 2 kJ/mol
- CP1CC1(C)O: Ea = 227 ± 9 kJ/mol, ΔE = 64 ± 2 kJ/mol
- CP/C=C(/C)O: Ea = 250 ± 2 kJ/mol, ΔE = 30 ± 2 kJ/mol
- C=PC.CC=O: Ea = 269 ± 2 kJ/mol, ΔE = 134 ± 2 kJ/mol
- CP/C=C(\C)O: Ea = 276 ± 2 kJ/mol, ΔE = 40 ± 2 kJ/mol
- C=C(O)CPC: Ea = 296 ± 2 kJ/mol, ΔE = 52 ± 2 kJ/mol
- CC1CP(C)O1: Ea = 338 ± 2 kJ/mol, ΔE = 2 ± 2 kJ/mol

* * *

From CC(S)C(Cl)(Cl)C/C=C/CO
- CC(S)/C(Cl)=C/C=C/CO.Cl: Ea = 225 ± 3 kJ/mol, ΔE = 49 ± 3 kJ/mol
- C/C(S)=C(/Cl)C/C=C/CO.Cl: Ea = 231 ± 3 kJ/mol, ΔE = 60 ± 3 kJ/mol
- C[C@H]1S[C@H](CCO)CC1(Cl)Cl: Ea = 235 ± 3 kJ/mol, ΔE = -82 ± 3 kJ/mol
- C/C(S)=C(\Cl)C/C=C/CO.Cl: Ea = 243 ± 3 kJ/mol, ΔE = 63 ± 3 kJ/mol
- C[C@H]1S[C@@H](CO)CCC1(Cl)Cl: Ea = 247 ± 9 kJ/mol, ΔE = -93 ± 3 kJ/mol
- CC=S.OC/C=C/CC(Cl)Cl: Ea = 356 ± 3 kJ/mol, ΔE = 101 ± 3 kJ/mol
- C=CCC(Cl)(Cl)C(C)S.C=O: Ea = 381 ± 3 kJ/mol, ΔE = 88 ± 3 kJ/mol

* * *

From c1ccc(OPCc2cccs2)cc1
- C=C=CC(=S)CPOc1ccccc1: Ea = 448 ± 4 kJ/mol, ΔE = 180 ± 4 kJ/mol